Calculated reaction energies (gas phase, electronic energies; relative to separate molecules; products apart, ions in contact; closed-shell steps only)

reactant: C=NOCC(N)(NC)SC
product: C=NOCC(=N)NC.CS
reaction energy: 8.4 ± 0.7 kcal/mol

reactant: C=NOCC(N)(NC)SC
product: CSC1(N)CONCN1C
reaction energy: -1.9 ± 0.7 kcal/mol

reactant: C=NOCC(N)(NC)SC
product: [CH]NOCC(N)(NC)SC
reaction energy: 42.9 ± 0.7 kcal/mol

---

reactant: Cn1[c-][n+](C)cc1
product: Cc1nccn1C
reaction energy: -33.7 ± 0.5 kcal/mol

reactant: Cn1[c-][n+](C)cc1
product: CN1[C]CN(C)[C]1
reaction energy: 46.5 ± 0.5 kcal/mol

reactant: Cn1[c-][n+](C)cc1
product: [C-]#[N+]C(C)/C=N/C
reaction energy: 7.0 ± 0.5 kcal/mol

reactant: Cn1[c-][n+](C)cc1
product: CN1[C][NH+](C)[C-]=C1
reaction energy: 72.4 ± 0.5 kcal/mol

---

reactant: C/C(O)=[O+]/CC=O
product: C=C(O)OCC=[OH+]
reaction energy: 34.5 ± 0.3 kcal/mol

reactant: C/C(O)=[O+]/CC=O
product: Cc1occ[o+]1.O
reaction energy: -3.7 ± 0.3 kcal/mol

reactant: C/C(O)=[O+]/CC=O
product: C/C(O)=[O+]/C=C/O
reaction energy: 9.3 ± 0.3 kcal/mol

---

reactant: COC(CO)C(=O)CO
product: C=O.CO/C=C(/O)CO
reaction energy: 33.9 ± 0.4 kcal/mol

reactant: COC(CO)C(=O)CO
product: C=O.CO/C=C(\O)CO
reaction energy: 30.4 ± 0.4 kcal/mol

reactant: COC(CO)C(=O)CO
product: CO/C(CO)=C(/O)CO
reaction energy: 11.9 ± 0.4 kcal/mol

reactant: COC(CO)C(=O)CO
product: CO[C@@H](CO)[C@@]1(O)CO1
reaction energy: 16.0 ± 0.4 kcal/mol

reactant: COC(CO)C(=O)CO
product: C=O.COC(C=O)CO
reaction energy: 26.7 ± 0.4 kcal/mol

---

reactant: CON1OP1C(=O)CCl
product: COC1(CCl)OP1N=O
reaction energy: -7.8 ± 2.1 kcal/mol

reactant: CON1OP1C(=O)CCl
product: COP(N=O)C(=O)CCl
reaction energy: -25.1 ± 2.1 kcal/mol

reactant: CON1OP1C(=O)CCl
product: CON1OP1/C(O)=C\Cl
reaction energy: 3.7 ± 0.6 kcal/mol

---

reactant: C/C(CO)=C(\Cl)C(=S)CO
product: CC1=C(Cl)C(S)(CO)OC1
reaction energy: -10.4 ± 0.7 kcal/mol

reactant: C/C(CO)=C(\Cl)C(=S)CO
product: CC(CO)/C(Cl)=C(/S)C=O
reaction energy: -9.2 ± 0.7 kcal/mol

reactant: C/C(CO)=C(\Cl)C(=S)CO
product: C=O.CC(CO)C(Cl)=C=S
reaction energy: 29.5 ± 0.7 kcal/mol

reactant: C/C(CO)=C(\Cl)C(=S)CO
product: C[C@@]1([C@@H](Cl)C(=S)CO)CO1
reaction energy: 12.1 ± 0.7 kcal/mol

reactant: C/C(CO)=C(\Cl)C(=S)CO
product: C=C(C)/C(Cl)=C(/CO)SO
reaction energy: 9.3 ± 0.7 kcal/mol

---

reactant: CCN(C)C(C)NC
product: C=C.CNC(C)NC
reaction energy: 21.4 ± 0.6 kcal/mol

reactant: CCN(C)C(C)NC
product: C=CNC.CCNC
reaction energy: 17.7 ± 0.6 kcal/mol

reactant: CCN(C)C(C)NC
product: C.CCN(C)/C=N/C
reaction energy: 3.7 ± 0.6 kcal/mol

---

reactant: C/C=C/C(C)C.OCSC(O)F
product: CC[C@@H](O[C@@H](F)SCO)C(C)C
reaction energy: -14.8 ± 0.8 kcal/mol

reactant: C/C=C/C(C)C.OCSC(O)F
product: CC[C@@H](OCS[C@H](O)F)C(C)C
reaction energy: -10.6 ± 0.8 kcal/mol

reactant: C/C=C/C(C)C.OCSC(O)F
product: CC(C)C[C@@H](C)[C@@](O)(F)SCO
reaction energy: -21.8 ± 0.8 kcal/mol

---

reactant: C/C=C1/CSS1.C=NC[SiH2]N
product: C[C@@H](C/N=C\[SiH2]N)[C@@H]1CSS1
reaction energy: -20.8 ± 0.8 kcal/mol

reactant: C/C=C1/CSS1.C=NC[SiH2]N
product: CCC1(C/N=C/[SiH2]N)CSS1
reaction energy: -25.3 ± 0.8 kcal/mol

reactant: C/C=C1/CSS1.C=NC[SiH2]N
product: CC(C1=CSS1)N(C)C[SiH2]N
reaction energy: -18.4 ± 0.8 kcal/mol

---

reactant: CC(C)(C=O)C(=O)S
product: CC(C)=CO.O=C=S
reaction energy: -0.8 ± 0.6 kcal/mol

reactant: CC(C)(C=O)C(=O)S
product: CC(C)(C=O)C(O)=S
reaction energy: 1.2 ± 0.6 kcal/mol

reactant: CC(C)(C=O)C(=O)S
product: CC1(C)C(=O)SC1O
reaction energy: -3.2 ± 0.6 kcal/mol

reactant: CC(C)(C=O)C(=O)S
product: CC(C)=COC(=O)S
reaction energy: 0.8 ± 0.6 kcal/mol

reactant: CC(C)(C=O)C(=O)S
product: C=C(C)C(=O)S.C=O
reaction energy: 27.8 ± 0.6 kcal/mol

reactant: CC(C)(C=O)C(=O)S
product: CC(C)C=O.O=C=S
reaction energy: -8.0 ± 0.6 kcal/mol

---

reactant: C=C=C(PN)C(=N)SC=O
product: C=C=C1C(=N)SCOP1N
reaction energy: -19.9 ± 0.7 kcal/mol

reactant: C=C=C(PN)C(=N)SC=O
product: C#C/C(PN)=C(\N)SC=O
reaction energy: 0.9 ± 0.7 kcal/mol

---

reactant: CN1OSC1=O.OCCNCCl
product: CNOSC(=O)OCCNCCl
reaction energy: -19.9 ± 0.8 kcal/mol